Calculated relative energies of isomers, kcal/mol (gas phase, electronic energies; best shapes found; ±0.5 kcal/mol)

isomer,energy
CC1(C)C=CSCC1,0.0
C=C1SCCC1(C)C,0.0
C=CC(C)(C)C(C)=S,18.7
C=CC(C)(C)CC=S,22.0
C=CC(C)(C)C(=C)S,22.3

---

isomer,energy
CS[SiH](C)S,0.0
CS[SiH2]SC,16.3
C[SiH2]SSC,22.1

---

isomer,energy
N#CC1N=CCO1,0.0
N#C/C=N/CC=O,5.5
N#C/C=N/C=C/O,6.3
N#C/C=[NH+]/C=C\[O-],11.6
N=C=C/N=C/C=O,22.6

---

isomer,energy
COC/C=N/CS,0.0
C=NC(S)COC,1.8
CO/C=C/NCS,3.1
COCCN1CS1,16.0
COC/C=[NH+]/C[S-],20.7